Easiest reactions found, calculated (gas phase, no zero-point energy; products apart; ±0.02 eV)

Reactions of COCC(=O)N=[N+]=[N-]
→ COCc1nnno1: ΔE 0.61 eV, barrier 0.88 eV  (ring closure (ring of 5))
→ COCN=C=O.N#N: ΔE -2.51 eV, barrier 1.31 eV  (loss of nitrogen)
→ COC1NN=NC1=O: ΔE 0.10 eV, barrier 2.88 eV
→ C=C(O)N=[N+]=[N-].C=O: ΔE 1.15 eV, barrier 2.90 eV  (loss of formaldehyde)
→ COC=C=O.[N-]=[N+]=N: ΔE 1.90 eV, barrier 2.93 eV

---

Reactions of [N-]=[N+]=NC(=O)CS
→ SCc1nnno1: ΔE 0.60 eV, barrier 0.80 eV  (ring closure (ring of 5))
→ N#N.O=C=NCS: ΔE -2.30 eV, barrier 1.14 eV  (loss of nitrogen)
→ O=C1CS1.[N-]=[N+]=N: ΔE 1.39 eV, barrier 2.42 eV
→ O=C=CS.[N-]=[N+]=N: ΔE 1.45 eV, barrier 2.56 eV